Calculated reaction path (gas phase, electronic energies; machine-learned potential, ±0.8 kcal/mol)

CC#CN(OC)C(O)SNC → C=O.CC=C=NC(O)SNC (loss of formaldehyde)

Reactant (Å):
C 0.623 2.761 -3.043
C 0.525 1.478 -2.354
C 0.463 0.411 -1.793
N 0.435 -0.798 -1.194
O -0.702 -1.598 -1.498
C -1.950 -0.912 -1.352
C 0.804 -0.879 0.206
O 0.927 -2.203 0.589
S -0.330 0.065 1.314
N 0.679 0.058 2.682
C 0.287 -0.856 3.752
H 1.665 3.036 -3.191
H 0.133 3.554 -2.481
H 0.154 2.695 -4.023
H -1.946 0.014 -1.922
H -2.684 -1.598 -1.766
H -2.178 -0.712 -0.304
H 1.773 -0.400 0.317
H 0.150 -2.660 0.246
H 0.788 1.007 3.012
H -0.719 -0.670 4.134
H 1.002 -0.756 4.567
H 0.338 -1.872 3.371

Transition state (Å), 20.7 kcal/mol above it:
C -0.294 2.517 -2.898
C 0.027 1.279 -2.192
C 0.660 0.353 -1.654
N 0.826 -0.828 -1.197
O -1.012 -1.509 -1.105
C -1.909 -0.625 -1.533
C 1.124 -1.038 0.217
O 1.055 -2.385 0.507
S 0.060 -0.009 1.298
N 1.091 0.033 2.650
C 0.687 -0.813 3.770
H 0.636 3.033 -3.137
H -0.908 3.180 -2.291
H -0.812 2.312 -3.834
H -1.342 0.342 -1.907
H -2.454 -0.950 -2.424
H -2.552 -0.223 -0.741
H 2.144 -0.708 0.409
H 0.174 -2.666 0.235
H 1.232 0.992 2.930
H -0.309 -0.581 4.156
H 1.415 -0.692 4.572
H 0.702 -1.849 3.442

Product (Å), at -43.4 kcal/mol:
C -0.039 2.685 -2.736
C -0.386 1.254 -2.436
C 0.456 0.420 -1.872
N 1.287 -0.373 -1.446
O -1.343 -2.617 -0.462
C -2.199 -1.764 -0.492
C 1.492 -0.607 -0.017
O 1.345 -1.943 0.286
S 0.390 0.478 0.980
N 1.034 0.084 2.503
C 0.245 -0.849 3.303
H 0.995 2.894 -2.472
H -0.676 3.368 -2.172
H -0.172 2.902 -3.795
H -1.374 0.882 -2.674
H -3.215 -2.001 -0.835
H -1.987 -0.733 -0.179
H 2.513 -0.332 0.233
H 0.450 -2.216 0.027
H 1.240 0.936 3.001
H -0.776 -0.505 3.489
H 0.750 -0.995 4.257
H 0.209 -1.803 2.784

Changing bonds at start, saddle and product (Å; atoms numbered as listed): N4–O5 1.42, 1.96, 3.59; C6–H15 1.09, 1.18, 3.53; C2–H15 2.90, 1.68, 1.08